Addition, calculated (gas phase, electronic energies; relative to separate molecules; closed-shell steps only; machine-learned potential, ±3 kJ/mol)

(reaction energy, barrier; kJ/mol)
CC(C)(Cl)NF.COC(S)N=S | COC(S)NSN(F)C(C)(C)Cl | -138 | 89
CNC=S.C[C@H](Br)[C@H](C)Br | CN[C@H](S)[C@@](C)(Br)[C@H](C)Br | 2 | 283
C/C=C(/N)P.OC(=S)N1CO1 | C[C@H](SC(=O)N1CO1)[C@@H](N)P | -93 | 114
CC(S)(Cl)N=O.CC[SiH2]C=S | CC/[SiH]=C\SONC(C)(S)Cl | 0 | 113
BrC1N=CON1.CC(=S)N1ON1C | CN1ON1[C@](C)(S)[C@@H]1N=C(Br)NO1 | -69 | 170
C=CC(S)CC.N#C/C=C\ON | C=C[C@H](S)CC[C@H](C=C=N)ON | 23 | 379
C#CCNF.CC1BCCS1 | CC1SCCB1/C=C/CNF | -214 | 18
C=C1CCBO1.CNCSCN | NCSCNCCC1CCBO1 | -90 | 447
C=C(C)C(N)=O.CNCP | C=C(C)C(N)OPCNC | -16 | 273
BCC/C=N/C.O=c1ccso1 | BC[C@H](/C=N/C)[C@@H]1CC(=O)OS1 | -75 | 341